Calculated reactions (electronic energies, gas phase; relative to separate molecules; closed-shell steps only; machine-learned potential, ±0.6 kcal/mol)

Reactions of C=P.N#Cc1cccs1
1. C1=NPCC2C=CSC=12; barrier 32 kcal/mol
2. C1=NCPC2C=CSC=12; barrier 33 kcal/mol
3. C=P/N=C/c1cccs1; barrier 50 kcal/mol


Reactions of C=P.CC#CC#N
1. C=C=C(C#N)PC; barrier 18 kcal/mol
2. CC1=C=C=NCP1; barrier 24 kcal/mol
3. CC1=C=C=NPC1; barrier 26 kcal/mol
4. C=PC(=N)C#CC; barrier 41 kcal/mol


Reactions of C=P.N#Cc1ccc(F)cc1
1. FC1=CC2CPN=C=C2C=C1; barrier 35 kcal/mol
2. FC1=CC2PCN=C=C2C=C1; barrier 38 kcal/mol
3. C=P/N=C/c1ccc(F)cc1; barrier 50 kcal/mol


Reactions of C=P.CC(=O)OC#N
1. CC(=O)CPN=C=O; barrier 23 kcal/mol
2. CC(=O)PCN=C=O; barrier 28 kcal/mol
3. CC(=O)CPOC#N; barrier 29 kcal/mol
4. C=C(OC#N)OPC; barrier 29 kcal/mol
5. C=POC#N.CC=O; barrier 39 kcal/mol
6. C=C(OC#N)OCP; barrier 40 kcal/mol


Reactions of C=P.N#CC1CC1
1. CPN=C=C1CC1; barrier 32 kcal/mol
2. C=PC(=N)C1CC1; barrier 39 kcal/mol
3. PCN=C=C1CC1; barrier 41 kcal/mol
4. C=P/N=C/C1CC1; barrier 52 kcal/mol
5. CPN=C1[C@@H]2C[C@@H]12; barrier 53 kcal/mol


Reactions of C#N.P
1. N=CP; barrier 55 kcal/mol
2. N#CP.[H][H]; barrier 92 kcal/mol